Easiest computed reactions found for C/C=C/C, by partner (gas phase, no zero-point energy; relative to separate molecules; closed-shell steps only)

- hydrogen cyanide → C=CC(C)N=C (barrier 182 ± 2 kJ/mol, reaction energy 0 ± 2 kJ/mol)
- ozone → C[C@@H]1OOO[C@H]1C (barrier 6 ± 3 kJ/mol, reaction energy -248 ± 4 kJ/mol)
- cyclopentadiene → C[C@@H]1[C@@H](C)[C@H]2C=C[C@@H]1C2 (barrier 89 ± 2 kJ/mol, reaction energy -110 ± 2 kJ/mol)
- acetic acid → CCC(C)OC(C)=O (barrier 145 ± 1 kJ/mol, reaction energy -70 ± 1 kJ/mol)
- 2-methoxybutadiene → COC1=CC[C@@H](C)[C@H](C)C1 (barrier 113 ± 2 kJ/mol, reaction energy -180 ± 2 kJ/mol)
- methylenetrimethylphosphorane → C=CC(C)P(C)(C)(C)C (barrier 132 ± 3 kJ/mol, reaction energy +32 ± 3 kJ/mol)
- ethanol → CCOC(C)CC (barrier 226 ± 1 kJ/mol, reaction energy -71 ± 1 kJ/mol)
- dimethylamine → CCC(C)N(C)C (barrier 218 ± 2 kJ/mol, reaction energy -76 ± 2 kJ/mol)
- water → CCC(C)O (barrier 244 ± 1 kJ/mol, reaction energy -54 ± 1 kJ/mol)
- methyl vinyl ether → C=CC(C)CCOC (barrier 165 ± 1 kJ/mol, reaction energy -77 ± 1 kJ/mol)